Loss of hydrogen fluoride, calculated (electronic energies, gas phase; products apart; closed-shell steps only; ±2 kJ/mol)

(reaction energy; kJ/mol)
COC(C)(F)/C(C)=N\O>>CO/C(C)=C(\C)N=O.F  +107
O[C@]1(C=C=CP)ON[C@@H](F)O1>>F.OC1(C=C=CP)OC=NO1  +22
CO[C@]1(F)[SiH2]C[C@H]1O>>CO[C][SiH2]CC=O.F  +229
COC(C)(F)/C(C)=N\O>>C=C(OC)/C(C)=N\O.F  +75
C=NC(C)CCF>>C=CC(C)N=C.F  +62
CO[SiH2]C(C)F>>C/C=[SiH]/OC.F  +125